Calculated reactions (gas phase, no zero-point energy; relative to separate molecules; closed-shell steps only)

reaction, barrier (kJ/mol)
C=C(O)CC=N.N#C/C(F)=C\O>>C=C(O)C[C@H](N)[C@](F)(C#N)C=O,44 ± 4
C=C(O)CC=N.N#C/C(F)=C\O>>N#C[C@H](F)[C@H](O)CC(=O)CC=N,135 ± 4
C=C(O)CC=N.N#C/C(F)=C\O>>C=C(O)C[C@H]1NN=C=C(F)[C@@H]1O,230 ± 4
C/N=C(C)/C(N)=C(\C)SF>>C/N=C(\C)C(=N)C(C)=S.F,67 ± 3
C/N=C(C)/C(N)=C(\C)SF>>CC1=C(N)[C-]([SH+]F)CN1C,370 ± 3
C=C/C=C(/C)N=C>>CC1=NCCC=C1,95 ± 2
C=C/C=C(/C)N=C>>C=C=C/C(C)=N\C,165 ± 2
C=C/C=C(/C)N=C>>C=CC1CN=C1C,185 ± 2
C=C/C=C(/C)N=C>>C=NC1(C)C=CC1,215 ± 2
CC(=S)OC(=O)C=O>>CC(=O)SC(=O)C=O,63 ± 2
CC(=S)OC(=O)C=O>>C[C]SOC(=O)C=O,173 ± 2
CC(=S)OC(=O)C=O>>C=C=S.O=CC(=O)O,184 ± 2
O=C=C(F)NCl>>N=C(F)C(=O)Cl,69 ± 2
O=C=C(F)NCl>>O=C/C(F)=N/Cl,215 ± 2
O=C=C(F)NCl>>F.O=C=C=NCl,278 ± 2
C[C@]1(N)OCO[C@@H]1Cl>>C=O.CC(N)(Cl)C=O,189 ± 2
C[C@]1(N)OCO[C@@H]1Cl>>C[C@@]1(Cl)OCO[C@H]1N,212 ± 2
C[C@]1(N)OCO[C@@H]1Cl>>CC(=N)C(Cl)OCO,235 ± 2
C[C@]1(N)OCO[C@@H]1Cl>>CC1([NH3+])OCO[C-]1Cl,280 ± 2
C[C@]1(N)OCO[C@@H]1Cl>>CC(=O)C(Cl)OCN,326 ± 3
O=NC#CO.[SiH3]C1C=CC1>>O=C=C(N=O)[C@H]1CC[C@H]1[SiH3],18 ± 3
O=NC#CO.[SiH3]C1C=CC1>>O=C=C(N=O)[C@@H]1C[C@@H]([SiH3])C1,21 ± 3
O=NC#CO.[SiH3]C1C=CC1>>O=N[C@]1([C]O)[C@H]2[C@H]([SiH3])C[C@H]21,75 ± 3
O=NC#CO.[SiH3]C1C=CC1>>OC=C=NO[SiH2]C1C=CC1,91 ± 3
O=NC#CO.[SiH3]C1C=CC1>>OC#CNOC1C=C([SiH3])C1,107 ± 3
CCN/C(C)=C\O>>C=C.CC(=N)CO,223 ± 2
CCN/C(C)=C\O>>CC/[NH+]=C(/C)C[O-],266 ± 3
CCN/C(C)=C\O>>CC/N=C(\C)C=O.[H][H],295 ± 2
C/C=C(/CCl)SC>>C=CC(=C)SC.Cl,236 ± 2
C/C=C(/CCl)SC>>C.C=CC(=S)CCl,288 ± 2
C/C=C(/CCl)SC>>CC=C=CCl.CS,339 ± 2
C/C=C(/CCl)SC>>C=C/C(=C\Cl)SC.[H][H],380 ± 2
C/C(=N\CN)C(C)(O)Cl>>CC(=O)/C(C)=N/CN.Cl,142 ± 3
C/C(=N\CN)C(C)(O)Cl>>C=C(O)/C(C)=N/CN.Cl,188 ± 3
C/C(=N\CN)C(C)(O)Cl>>C=C([N-]C[NH3+])C(C)(O)Cl,194 ± 3
C/C(=N\CN)C(C)(O)Cl>>C=N.CC(=N)C(C)(O)Cl,272 ± 3
C/C(=N\CN)C(C)(O)Cl>>C/C=N\CN.CC(=O)Cl,387 ± 3
C/C(=N\CN)C(C)(O)Cl>>C.C/C(=N\CN)C(=O)Cl,421 ± 3
C=C1NC1SC.CC(=S)N1CN1>>CS[C@H]1N=C1C[C@@](C)(S)N1CN1,71 ± 4
C=C1NC1SC.CC(=S)N1CN1>>CSC1[NH+]=C1CNC/N=C(/C)[S-],120 ± 4
C=C1NC1SC.CC(=S)N1CN1>>CS[C@H]1N=C1CS[C@H](C)N1CN1,152 ± 4
C=C1NC1SC.CC(=S)N1CN1>>CS[C@H]1N[C@H]1CN1CN1C(C)=S,340 ± 4
CN1C=C(O)CC1Br>>Br.Cn1ccc(O)c1,54 ± 2
CN1C=C(O)CC1Br>>CC(Br)N(C)C=C=O,384 ± 2